Calculated reactions (gas phase, electronic energies; closed-shell steps only; ±4 kJ/mol)

reaction, barrier (kJ/mol)
CC(=O)Oc1ccc(S(C)(=O)=O)o1>>C=C=O.CS(=O)(=O)c1ccc(O)o1  250